Easiest reactions found, calculated (electronic energies, gas phase; products apart, ions in contact; closed-shell steps only)

Reactions of C=C1[C@@H]2[C@H](N=O)[C@@]12C
  C=C=C/C(C)=C/N=O   ΔE -105 ± 2 kJ/mol, Ea = 141 ± 9 kJ/mol
  C=C1C(=C)C1/C=N/O   ΔE -72 ± 2 kJ/mol, Ea = 217 ± 2 kJ/mol
  C=C1[C@@H]2/C(=N/O)[C@@]12C   ΔE -35 ± 2 kJ/mol, Ea = 280 ± 2 kJ/mol  ([1,3] hydrogen shift)
  C#C[C@@]1(C)C[C@@H]1N=O   ΔE -46 ± 2 kJ/mol, Ea = 331 ± 9 kJ/mol


Reactions of C[C@@H](O)[C@H](O)C(C)(C)C
  C=CC(O)C(C)(C)C.O   ΔE 61 ± 2 kJ/mol, Ea = 317 ± 2 kJ/mol  (loss of water)
  C/C(O)=C\C(C)(C)C.O   ΔE 48 ± 2 kJ/mol, Ea = 318 ± 2 kJ/mol  (loss of water)
  C/C=C(/O)C(C)(C)C.O   ΔE 59 ± 2 kJ/mol, Ea = 323 ± 2 kJ/mol  (loss of water)
  CC(O)C(=O)C(C)(C)C.[H][H]   ΔE 86 ± 2 kJ/mol, Ea = 355 ± 2 kJ/mol  (loss of hydrogen)
  CC(C)C.CC(O)C=O   ΔE 55 ± 2 kJ/mol, Ea = 359 ± 2 kJ/mol
  CC(C)(C)CO.CC=O   ΔE 63 ± 2 kJ/mol, Ea = 407 ± 2 kJ/mol  (loss of acetaldehyde)


Reactions of C=C(C)C(O)(C(=C)N)C(C)C
  C=C=N.CC(C)=C(O)C(C)C   ΔE 111 ± 3 kJ/mol, Ea = 258 ± 3 kJ/mol
  CC(C)[C@@]1(O)C(=N)CC[C@@H]1C   ΔE -87 ± 3 kJ/mol, Ea = 298 ± 9 kJ/mol
  C=C(N)[C@@]1(O)[C@H](C)CC[C@@H]1C   ΔE -69 ± 3 kJ/mol, Ea = 444 ± 3 kJ/mol


Reactions of Cc1ccc(C[C@@H](O)[C@@H](O)Cl)cc1
  Cc1ccc(CC(O)C=O)cc1.Cl   ΔE 58 ± 4 kJ/mol, Ea = 167 ± 4 kJ/mol  (loss of hydrogen chloride)
  Cc1ccc(/C=C/C(O)Cl)cc1.O   ΔE 66 ± 4 kJ/mol, Ea = 323 ± 4 kJ/mol  (loss of water)
  CC1=C[C@@H]2O[C@@H]([C@@H](O)Cl)C[C@H]2C=C1   ΔE 132 ± 4 kJ/mol, Ea = 386 ± 4 kJ/mol
  Cc1ccc(C)cc1.O=CC(O)Cl   ΔE 84 ± 4 kJ/mol, Ea = 394 ± 4 kJ/mol


Reactions of CC(=O)OCC(=O)/C=C(/C)[O-]
  C=C([O-])OC/C(O)=C/C(C)=O   ΔE 112 ± 2 kJ/mol, Ea = 147 ± 2 kJ/mol  ([1,6] hydrogen shift)
  CC(=O)C/C([O-])=C/OC(C)=O   ΔE 73 ± 2 kJ/mol, Ea = 284 ± 2 kJ/mol  ([1,3] hydrogen shift)
  C=C([O-])CC(=O)COC(C)=O   ΔE 81 ± 2 kJ/mol, Ea = 313 ± 2 kJ/mol  ([1,3] hydrogen shift)
  C/C([O-])=C/C(=O)CO.C=C=O   ΔE 154 ± 2 kJ/mol, Ea = 348 ± 2 kJ/mol  (loss of ketene)
  CC(=O)OC/C(C=O)=C(/C)[O-]   ΔE -3 ± 2 kJ/mol, Ea = 514 ± 2 kJ/mol


Reactions of C#CCCC(O)CO
  C=C1CCC(CO)O1   ΔE -114 ± 1 kJ/mol, Ea = 263 ± 1 kJ/mol
  C#CCC/C=C/O.O   ΔE 51 ± 1 kJ/mol, Ea = 321 ± 1 kJ/mol  (loss of water)
  OCC1CCC=CO1   ΔE -115 ± 1 kJ/mol, Ea = 328 ± 1 kJ/mol
  C#CCCC(=C)O.O   ΔE 36 ± 1 kJ/mol, Ea = 338 ± 1 kJ/mol  (loss of water)
  OC1CCC=COC1   ΔE -91 ± 1 kJ/mol, Ea = 347 ± 1 kJ/mol